Easiest reactions found, calculated (gas phase, electronic energies; relative to separate molecules; closed-shell steps only; from a machine-learned potential)

From NC(=S)CCCl.O=C(Br)OSS
* N/C(=C/CCl)SC(O)(Br)OSS, Ea = 34.4 ± 0.8 kcal/mol, reaction energy 16.6 ± 0.8 kcal/mol
* N=C(CCCl)SC(O)(Br)OSS, Ea = 43.4 ± 0.9 kcal/mol, reaction energy 9.3 ± 0.8 kcal/mol

From C=CN1CCCC1(C)C(C)=O
* C=CN(C)C(C)(C=C)C(C)=O, Ea = 95.5 ± 2.1 kcal/mol, reaction energy 23.5 ± 0.8 kcal/mol